Isomers, calculated energies in kcal/mol (electronic energies, gas phase; best shapes found)

S=C1CSC/C1=C\S < S/C=C1\CSC=C1S < [S-]C1=C(CS)C[S+]=C1 < S=C/C(S)=C1\CC1S < [S-]CC1=C(S)C=[S+]C1 < [S-]/C=C1\C[SH+]C=C1S
0.0, 0.4 ± 0.6, 20.0 ± 2.1, 36.7 ± 0.6, 38.1 ± 2.1, 41.3 ± 0.6

---

Nc1ccccn1 < N=c1cccc[nH]1 < N=C1CC=CC=N1 < NC1=C=CC=CN1
0.0, 13.5 ± 0.5, 29.1 ± 0.5, 56.4 ± 0.5

---

C[Si]1([S-])CC=[N+]1CN < C[SiH](S)/C=C\N=C\N < C[SiH]1C=CN(CN)S1 < C/[Si](S)=C/C=N/CN
0.0, 6.8 ± 0.6, 18.3 ± 0.6, 35.3 ± 0.6

---

C=C1C=NC(C)C1=O < C=CC(=O)C(=C)C=N < C=C=CNCC=C=O
0.0, 18.6 ± 0.6, 46.9 ± 0.6

---

C=C(C)C1=CCC(=O)C1S < C=CC1=C(S)C(=O)C1(C)C < C=CC(C(S)=C=O)=C(C)C < C=C/C(=C1/SC1=O)C(C)C
0.0, 14.6 ± 0.7, 23.7 ± 0.7, 25.4 ± 0.8

---

FC(F)(F)c1cccnc1 < FC(F)=C1C=CC(F)N=C1 < FC(F)=C1C=CC=NC1F
0.0, 40.0 ± 0.7, 42.0 ± 0.7

---

C[C@@H]1CN=C(C(=N)F)[C@H]1C < C[C@@H]1C=N/C(=C(\N)F)[C@H]1C < C=C[C@H](C)[C@@H](N=C)C(=N)F < C/C=C(\C)CN=C=C(N)F < C=CC(C)CN=C=C(N)F
0.0, 5.0 ± 0.7, 26.2 ± 0.7, 49.1 ± 0.7, 51.0 ± 0.7

---

C/C(=C/PO)N=N < CC(/C=[PH+]/[O-])=N/N < C/C(=C\PO)N=N < C/C(=N/N)C1OP1
0.0, 1.4 ± 0.5, 4.4 ± 0.5, 11.4 ± 0.5

---

CC(CF)C1=NCCN1 < CC(CF)=C1NCCN1 < C/C(CF)=C1\[N-]CC[NH2+]1
0.0, 9.7 ± 0.6, 47.9 ± 0.6

---

CN1SC[C@@H](O)[C@H]1F < CNSCC(=O)CF < CNSC/C(O)=C\F
0.0, 5.7 ± 0.6, 15.1 ± 0.6